[1,4] hydrogen shift, calculated (gas phase, no zero-point energy; closed-shell steps only; machine-learned potential)

(barrier, reaction energy; kJ/mol)
C=NNC1=C(C(=S)CC)CO1 → C#[N+]NC1OC/C1=C(/[S-])CC: 284 ± 9, 271 ± 9
C=NC(=C)C#CCCl → C#[N+][C-](C)C#CCCl: 248 ± 2, 109 ± 2
O=C=C=C(SS)C1CO1 → O=C=CC(=S=S)C1CO1: 14 ± 3, -58 ± 3
C=N/C(=C(\C)N)C(C)C(C)=O → C=[NH+][C-](C(=C)N)C(C)C(C)=O: 175 ± 3, 111 ± 3
C=C/C(S)=C/N(C)S → C/C=C([S-])/C=[N+](\C)S: 155 ± 3, 57 ± 2
CN(C)/C=C\Cl → [CH2-]/[N+](C)=C\CCl: 204 ± 2, 87 ± 2
CO/C=C/Cl → [CH2-]/[O+]=C\CCl: 251 ± 2, 185 ± 1
CNC(=C=N)CF → C=[NH+][C-](C=N)CF: 159 ± 2, 3 ± 2
C=C1CCC(F)O1 → CC1=[O+][C-](F)CC1: 363 ± 2, 223 ± 9
CS(=O)c1cccc(N)c1 → C=S(=O)=C1C=C(N)C=CC1: 327 ± 9, 305 ± 3